Easiest reactions found, calculated (gas phase, electronic energies; relative to separate molecules; closed-shell steps only; ±0.8 kcal/mol)

reactant: CC1=NCC1Cl.C[C@H]1O[C@H]1N=S
product: C[C@H]1O/C1=N/SN1C[C@H](Cl)[C@@H]1C
reaction energy: -29.4 kcal/mol
barrier: 14.5 kcal/mol

* * *

reactant: C=CCSCO.O=C1NNN1
product: O=C1NNN1CCCSCO
reaction energy: -21.8 kcal/mol
barrier: 57.0 kcal/mol